Computed reactions and their energies (gas phase, electronic energies; reactants and products apart; closed-shell steps only; ±0.03 eV)

reaction, reaction energy (eV)
C=C1CNC(C)C1=N -> C=CC(=N)C(=C)CN | +0.63
C=C1CNC(C)C1=N -> C=C1CNC(C)=C1N | -0.17
C=C1CNC(C)C1=N -> C=CC(=N)C(C)N=C | +0.62
C=C1CNC(C)C1=N -> C[C@H]1C(=N)[C@]2(C)CN12 | +1.05
C=C1CNC(C)C1=N -> C=CCNC(C)C#N | +0.10
CS/C=C(\N)C(=O)COF -> CS[C@H](F)[C@@]1(N)OCC1=O | -2.71
CS/C=C(\N)C(=O)COF -> CS/C=C(\N)C(=O)C=O.F | -3.16
CS/C=C(\N)C(=O)COF -> CS/C=C(\N)C(=O)OCF | -3.94
CS/C=C(\N)C(=O)COF -> C.N=C(C=S)C(=O)COF | +1.09
C=C/C(C)=N/N.N=CC(=O)CF -> CC1=CCNC(C(=O)CF)N1N | -0.90
C=C/C(C)=N/N.N=CC(=O)CF -> C=CC(=C)N(N)C(N)C(=O)CF | -0.24
NC1=C=C(C=S)SCC1 -> N=C1C=C(C=S)SCC1 | -1.49
NC1=C=C(C=S)SCC1 -> N=C(C#CC=S)CCS | +0.34
NC1=C=C(C=S)SCC1 -> N/C(C#CC=S)=C/CS | +0.29
NC1=C=C(C=S)SCC1 -> C=C.NC#CC(=S)C=S | +1.46